Easiest reactions found, calculated (gas phase, electronic energies; reactants and products apart; closed-shell steps only; from a machine-learned potential)

reactant: C=CC(C)C1(F)CNNC1
product: C=CC(C)=C1CNNC1.F
barrier: 65.9 ± 0.7 kcal/mol
reaction energy: +13.8 ± 0.8 kcal/mol

reactant: C=CC(C)C1(F)CNNC1
product: C[C@H]1[C@H](C)[C@]2(F)CNN[C@H]12
barrier: 66.3 ± 2.1 kcal/mol
reaction energy: -2.8 ± 0.7 kcal/mol

reactant: C=CC(C)C1(F)CNNC1
product: CC1(C2(F)CNNC2)CC1
barrier: 78.1 ± 0.7 kcal/mol
reaction energy: +4.7 ± 0.7 kcal/mol

reactant: C=CC(C)C1(F)CNNC1
product: C[C@H]1CCN2C[C@@]1(F)CN2
barrier: 86.6 ± 0.7 kcal/mol
reaction energy: -14.6 ± 0.7 kcal/mol

reactant: Br.C=CC1=CC(=O)C=CC1=O
product: C=CC1=CC(O)(Br)C=CC1=O
barrier: 15.6 ± 0.8 kcal/mol
reaction energy: -5.1 ± 0.8 kcal/mol

reactant: Br.C=CC1=CC(=O)C=CC1=O
product: CC(Br)C1=CC(=O)C=CC1=O
barrier: 34.0 ± 2.1 kcal/mol
reaction energy: -20.3 ± 0.8 kcal/mol

reactant: Br.C=CC1=CC(=O)C=CC1=O
product: O=C1C=CC(=O)/C(=C\CBr)C1
barrier: 37.7 ± 0.8 kcal/mol
reaction energy: -13.9 ± 0.8 kcal/mol

reactant: Br.C=CC1=CC(=O)C=CC1=O
product: O=C1C=CC(=O)C(CCBr)=C1
barrier: 39.6 ± 0.8 kcal/mol
reaction energy: -20.9 ± 0.8 kcal/mol

reactant: Br.C=CC1=CC(=O)C=CC1=O
product: C=CC1=CC(=O)C(Br)CC1=O
barrier: 41.0 ± 0.8 kcal/mol
reaction energy: -14.2 ± 0.8 kcal/mol

reactant: Br.C=CC1=CC(=O)C=CC1=O
product: C=C[C@H]1C(=O)C=CC(=O)[C@@H]1Br
barrier: 44.8 ± 0.8 kcal/mol
reaction energy: -9.0 ± 0.8 kcal/mol

reactant: CC(=O)OP.CCC(Cl)=C=O
product: CCC(Cl)(C=O)POC(C)=O
barrier: 32.7 ± 0.8 kcal/mol
reaction energy: -36.8 ± 0.8 kcal/mol

reactant: NC1=CC(=O)C=CC1=O.NO
product: NC1=CC(=O)C(NO)CC1=O
barrier: 35.4 ± 0.8 kcal/mol
reaction energy: -18.1 ± 0.8 kcal/mol

reactant: NC1=CC(=O)C=CC1=O.NO
product: NC1=CC(=O)CC(NO)C1=O
barrier: 43.3 ± 0.8 kcal/mol
reaction energy: -16.7 ± 0.8 kcal/mol

reactant: CC1(C)CC1S
product: CC(C)CC=S
barrier: 55.1 ± 0.4 kcal/mol
reaction energy: -6.2 ± 0.4 kcal/mol

reactant: CC1(C)CC1S
product: CC(C)(C)C=S
barrier: 58.1 ± 0.4 kcal/mol
reaction energy: -8.2 ± 0.4 kcal/mol

reactant: CC1(C)CC1S
product: C=CC(C)(C)S
barrier: 62.9 ± 2.1 kcal/mol
reaction energy: -5.5 ± 0.4 kcal/mol

reactant: CC1(C)CC1S
product: C=C(C)CCS
barrier: 70.0 ± 0.5 kcal/mol
reaction energy: -5.7 ± 0.4 kcal/mol

reactant: CC1(C)CC1S
product: C[C@H]1C[C@]1(C)S
barrier: 114.6 ± 0.4 kcal/mol
reaction energy: +0.6 ± 0.4 kcal/mol

reactant: C=[N+](C)[O-].NC1=CC(=O)C=CC1=O
product: C[N+](=O)COc1ccc([O-])cc1N
barrier: 24.6 ± 2.2 kcal/mol
reaction energy: +14.8 ± 2.2 kcal/mol